Loss of hydrogen cyanide: 6 computed examples (gas phase, no zero-point energy; closed-shell steps only; ±2 kJ/mol)

barrier in kJ/mol
C=NO/C=C(/C)O → C#N.CC(O)C=O: 70
C#CC(O)(N=C)OC → C#N.C=C=C(O)OC: 175
C=N[C@H](C(=C)Br)[C@@H](C)O → C#N.C/C(Br)=C/C(C)O: 176
C=N[C@H](/N=C/C)[C@H](C)[SiH2]N → C#N.CC/N=C/C(C)[SiH2]N: 180
CC(=O)OOC=N → C#N.CC(=O)[OH+][O-]: 238
N=COC[SiH2]N → C#N.CO[SiH2]N: 284